Calculated reactions, lowest barriers found (gas phase, electronic energies; relative to separate molecules; products apart, ions in contact; closed-shell steps only; machine-learned potential)

From COC(Cl)(Cl)C(C)=O
  COC(C)(Cl)C(=O)Cl   energy change -7 ± 1 kcal/mol; barrier 61 ± 1 kcal/mol
  C=O.CC(O)=C(Cl)Cl   energy change 21 ± 1 kcal/mol; barrier 66 ± 1 kcal/mol
  CC(=O)C(=O)Cl.CCl   energy change -2 ± 1 kcal/mol; barrier 72 ± 1 kcal/mol
  C=C(O)C(Cl)(Cl)OC   energy change 12 ± 1 kcal/mol; barrier 73 ± 1 kcal/mol
  C=C=O.COC(Cl)Cl   energy change 28 ± 1 kcal/mol; barrier 90 ± 1 kcal/mol
  C=O.CC1OC1(Cl)Cl   energy change 36 ± 1 kcal/mol; barrier 91 ± 1 kcal/mol

* * *

From C=C1/C(=C\C)N1C
  C=C=C(CC)N=C   energy change -17 ± 1 kcal/mol; barrier 58 ± 2 kcal/mol

* * *

From CC(=O)/[NH+]=C/F
  CC(=[OH+])/N=C/F   energy change 4 ± 1 kcal/mol; barrier 39 ± 1 kcal/mol
  C#N.CC#[O+].F   energy change 9 ± 1 kcal/mol; barrier 70 ± 1 kcal/mol
  C=C(O)/[NH+]=C/F   energy change 9 ± 1 kcal/mol; barrier 77 ± 1 kcal/mol

* * *

From C/C=C(\F)C(C)(C)OCC
  CC=O.CCC(F)=C(C)C   energy change 5 ± 1 kcal/mol; barrier 47 ± 1 kcal/mol
  CCC1(F)CCOC1(C)C   energy change -19 ± 1 kcal/mol; barrier 77 ± 2 kcal/mol
  CC[C@H](C)[C@](C)(F)C(C)=O   energy change -23 ± 1 kcal/mol; barrier 84 ± 1 kcal/mol
  C/C=C\F.C=C(C)OCC   energy change 22 ± 1 kcal/mol; barrier 98 ± 1 kcal/mol

* * *

From C=C=C(CC)/C(C)=C/O
  CCC1=C(C)C1(C)C=O   energy change 3 ± 1 kcal/mol; barrier 57 ± 1 kcal/mol
  C=C=C(CC)C(C)C=O   energy change -5 ± 1 kcal/mol; barrier 67 ± 1 kcal/mol

* * *

From C/C=C(\CC)OC(C)(C)Cl
  C=C(C)O/C(=C/C)CC.Cl   energy change 18 ± 1 kcal/mol; barrier 32 ± 1 kcal/mol
  C=C(C)Cl.CCC(=O)CC   energy change 5 ± 1 kcal/mol; barrier 47 ± 1 kcal/mol
  C/C=C(/Cl)CC.CC(C)=O   energy change 5 ± 1 kcal/mol; barrier 67 ± 1 kcal/mol
  CCC(=O)C(C)C(C)(C)Cl   energy change -20 ± 1 kcal/mol; barrier 74 ± 2 kcal/mol
  CC(C)(O)Cl.CC=C=CC   energy change 26 ± 1 kcal/mol; barrier 81 ± 1 kcal/mol

* * *

From NC(=S)C1=NC(Cl)=CC1
  NC(=S)C1C=CC(Cl)=N1   energy change 1 ± 1 kcal/mol; barrier 27 ± 1 kcal/mol
  NC(=S)C1=CCC(Cl)=N1   energy change -1 ± 1 kcal/mol; barrier 29 ± 1 kcal/mol
  N=C(S)C1=NC(Cl)=CC1   energy change 12 ± 1 kcal/mol; barrier 43 ± 1 kcal/mol

* * *

From CCCOBr.CO/C(N)=C/N
  CC1CO1.COC(=[NH2+])CN.[Br-]   energy change -29 ± 1 kcal/mol; barrier 54 ± 1 kcal/mol
  CCC(OBr)/C(N)=C/N.CO   energy change -6 ± 1 kcal/mol; barrier 95 ± 1 kcal/mol

* * *

From O=C1O[SiH2]/C(=C2\CN2)C1=O
  O=C1O[SiH2]C(C2=NC2)=C1O   energy change -6 ± 1 kcal/mol; barrier 13 ± 1 kcal/mol
  N=C1CC12[SiH2]OC(=O)C2=O   energy change -3 ± 1 kcal/mol; barrier 40 ± 2 kcal/mol
  CC(=N)C1=[SiH]OC(=O)C1=O   energy change -11 ± 1 kcal/mol; barrier 52 ± 1 kcal/mol
  N=C/C=C1/[SiH2]OC(=O)C1=O   energy change -20 ± 1 kcal/mol; barrier 77 ± 2 kcal/mol

* * *

From N#CCC#CN.O[C@@H]1C[C@H](F)C1
  N#CC/C=C(\N)O[C@@H]1C[C@H](F)C1   energy change -39 ± 1 kcal/mol; barrier 44 ± 1 kcal/mol
  N#CC/C(=C\N)O[C@@H]1C[C@H](F)C1   energy change -34 ± 1 kcal/mol; barrier 45 ± 1 kcal/mol

* * *

From C=C1CN(C)SC=CO1
  C=C(/C=N/C)OCC=S   energy change 0 ± 1 kcal/mol; barrier 45 ± 1 kcal/mol
  C=NCC(=C)OCC=S   energy change 9 ± 1 kcal/mol; barrier 51 ± 1 kcal/mol
  C=C1CN(C)S[C]CO1   energy change 35 ± 1 kcal/mol; barrier 59 ± 1 kcal/mol
  CN1CC(=O)CC=CS1   energy change -20 ± 1 kcal/mol; barrier 71 ± 2 kcal/mol
  CN1CC2=[O+][CH-]C(C2)S1   energy change 48 ± 2 kcal/mol; barrier 72 ± 2 kcal/mol

* * *

From CCC(C(C)=N)N(C)CS
  CCC(C(C)=N)[NH+](C)C[S-]   energy change 16 ± 1 kcal/mol; barrier 35 ± 1 kcal/mol
  CC[C@H]1N(C)CS[C@@]1(C)N   energy change -12 ± 1 kcal/mol; barrier 40 ± 1 kcal/mol
  C/C(N)=C\N(C)CS.C=C   energy change 29 ± 1 kcal/mol; barrier 62 ± 1 kcal/mol
  C=C(N)C(CC)N(C)CS   energy change 5 ± 1 kcal/mol; barrier 72 ± 1 kcal/mol
  C/C=N/C(CC)N(C)CS   energy change 7 ± 1 kcal/mol; barrier 101 ± 2 kcal/mol
  C.CCC(C#N)N(C)CS   energy change 5 ± 1 kcal/mol; barrier 104 ± 1 kcal/mol